Calculated reaction path (gas phase, electronic energies; from a machine-learned potential, ±0.03 eV)

CC(NS)SCC[SiH3] → CC(S)NSCC[SiH3]

Reactant (Å):
C 1.3 -1.9 -1.9
C 0.2 -1.1 -1.3
N -0.7 -1.8 -0.4
S -1.7 -3.0 -1.2
S 1.0 0.3 -0.4
C -0.5 1.3 -0.1
C -0.1 2.4 0.9
Si 0.4 1.8 2.6
H 0.9 -2.8 -2.4
H 1.9 -2.3 -1.1
H 1.9 -1.4 -2.6
H -0.4 -0.6 -2.1
H -0.2 -2.2 0.4
H -2.9 -2.4 -1.0
H -0.8 1.7 -1.0
H -1.3 0.7 0.3
H -1.0 3.1 1.0
H 0.6 3.1 0.5
H -0.5 0.7 3.0
H 1.8 1.4 2.6
H 0.3 2.9 3.6

Transition state (Å), 2.69 eV above it:
C 1.2 -2.0 -2.1
C -0.0 -1.4 -1.5
N -0.4 -1.6 -0.2
S -1.6 -3.3 -1.4
S 1.0 0.3 -0.1
C -0.5 1.4 0.0
C -0.2 2.5 1.0
Si 0.3 2.0 2.7
H 0.8 -2.8 -2.9
H 1.8 -2.6 -1.4
H 1.8 -1.3 -2.6
H -0.6 -0.8 -2.1
H 0.2 -2.2 0.3
H -2.6 -2.4 -1.2
H -0.7 1.8 -1.0
H -1.3 0.8 0.4
H -1.0 3.2 1.1
H 0.6 3.1 0.6
H -0.5 0.9 3.1
H 1.7 1.6 2.8
H 0.1 3.1 3.6

Product (Å), at -0.07 eV:
C 1.4 -2.1 -2.0
C -0.1 -1.7 -1.8
N -0.4 -1.3 -0.4
S -1.2 -3.1 -2.3
S 0.5 0.0 0.2
C -0.9 1.2 0.5
C -0.4 2.5 1.1
Si 0.5 2.2 2.7
H 1.5 -2.4 -3.1
H 1.6 -3.0 -1.5
H 2.0 -1.4 -1.7
H -0.3 -0.8 -2.4
H -0.2 -2.1 0.2
H -2.3 -2.4 -2.0
H -1.4 1.3 -0.5
H -1.6 0.7 1.1
H -1.2 3.1 1.2
H 0.3 2.9 0.4
H -0.3 1.3 3.6
H 1.9 1.8 2.6
H 0.5 3.5 3.4

Bond lengths, start to saddle to product (Å; atoms in order): C2–S5 1.81, 2.36, 2.67; N3–S4 1.71, 2.37, 2.67; C2–S4 2.68, 2.44, 1.82; N3–S5 2.66, 2.28, 1.71


CO/C(C)=C/C1N=C=NN1 → CO/C(C)=C/C=[NH+]/[N-]C#N (ring opening)

Reactant (Å):
C -2.2 -2.1 -0.2
O -1.1 -1.5 -0.8
C -0.6 -0.3 -0.2
C -1.6 0.5 0.5
C 0.7 -0.0 -0.5
C 1.4 1.2 -0.1
N 1.9 2.0 -1.2
C 3.2 1.9 -1.1
N 3.7 1.2 -0.1
N 2.6 0.9 0.7
H -2.3 -3.0 -0.7
H -1.9 -2.4 0.9
H -3.1 -1.5 -0.2
H -1.1 1.4 0.8
H -2.4 0.8 -0.1
H -1.9 -0.0 1.4
H 1.3 -0.8 -1.1
H 0.8 1.9 0.5
H 2.7 0.1 1.2

Transition state (Å), 0.20 eV above it:
C -2.4 -2.0 -0.1
O -1.1 -1.7 -0.6
C -0.6 -0.5 -0.1
C -1.5 0.6 0.2
C 0.8 -0.4 -0.2
C 1.5 0.9 0.1
N 1.8 2.2 -1.0
C 3.0 2.4 -0.8
N 3.8 1.5 -0.2
N 2.9 0.7 0.4
H -2.6 -3.0 -0.5
H -2.4 -2.1 1.0
H -3.1 -1.3 -0.5
H -1.0 1.5 0.4
H -2.2 0.8 -0.6
H -2.1 0.4 1.1
H 1.3 -1.2 -0.6
H 1.0 1.6 0.7
H 3.2 -0.2 0.8

Product (Å), at -2.39 eV:
C -2.3 -2.2 0.6
O -1.0 -2.0 0.1
C -0.6 -0.7 -0.0
C -1.6 0.4 -0.0
C 0.8 -0.6 -0.1
C 1.4 0.7 -0.2
N 2.2 3.9 -0.6
C 2.8 3.0 -0.5
N 3.5 1.8 -0.5
N 2.7 0.8 -0.3
H -2.4 -3.3 0.5
H -2.4 -1.9 1.6
H -3.1 -1.8 -0.0
H -1.1 1.3 -0.2
H -2.2 0.2 -0.9
H -2.2 0.4 0.9
H 1.4 -1.5 -0.0
H 0.9 1.6 -0.3
H 3.3 -0.1 -0.3

Bond lengths, start to saddle to product (Å; atoms in order): C6–N7 1.48, 1.76, 3.36


C=C(C)OC(O)Cl → C=C(C)OC=O.Cl (loss of hydrogen chloride)

Reactant (Å):
C -0.6 -1.5 0.0
C -0.6 -0.2 -0.3
C -1.7 0.6 -0.9
O 0.4 0.7 -0.0
C 1.4 0.3 0.8
O 2.0 1.4 1.2
Cl 2.6 -0.8 -0.1
H 0.2 -2.0 0.5
H -1.5 -2.0 -0.2
H -2.1 1.4 -0.3
H -1.4 1.0 -1.9
H -2.6 -0.1 -1.2
H 1.1 -0.3 1.6
H 2.9 1.2 1.6

Transition state (Å), 0.84 eV above it:
C -0.3 0.8 -1.3
C -0.7 -0.1 -0.3
C -1.9 -1.0 -0.3
O -0.0 -0.1 0.9
C 1.2 -0.1 0.9
O 1.9 -0.2 2.0
Cl 2.8 1.8 0.4
H 0.5 1.4 -1.1
H -0.9 0.8 -2.2
H -1.6 -2.0 -0.2
H -2.6 -0.7 0.5
H -2.5 -0.9 -1.2
H 1.7 -0.3 -0.1
H 2.7 0.3 1.8

Product (Å), at -0.27 eV:
C -0.8 0.9 -1.1
C -1.0 -0.1 -0.3
C -1.9 -1.3 -0.4
O -0.3 -0.1 1.0
C 1.0 0.2 0.9
O 1.7 0.4 1.9
Cl 4.5 0.9 0.7
H -0.2 1.8 -0.9
H -1.4 0.9 -2.1
H -1.3 -2.2 -0.4
H -2.5 -1.3 0.5
H -2.4 -1.2 -1.3
H 1.5 0.2 -0.1
H 3.4 0.7 1.4

Changing bonds at start, saddle and product (Å; atoms numbered as listed): C5–Cl7 1.83, 2.59, 3.56; O6–H14 0.96, 1.00, 1.87; Cl7–H14 2.62, 2.08, 1.29